Lowest calculated barriers found (gas phase, electronic energies; reactants and products apart)

N#CCF.S
  N=C(S)CF   activation energy 49.7 ± 0.4 kcal/mol   reaction energy -10.6 ± 0.3 kcal/mol
  FC[C]NS   activation energy 58.6 ± 0.3 kcal/mol   reaction energy 41.7 ± 0.3 kcal/mol
  F.N#CCS   activation energy 66.1 ± 0.4 kcal/mol   reaction energy -12.0 ± 0.3 kcal/mol

N#CF.S
  N=C(F)S   activation energy 41.9 ± 0.3 kcal/mol   reaction energy -30.7 ± 0.3 kcal/mol
  F.N#CS   activation energy 48.2 ± 0.3 kcal/mol   reaction energy -24.8 ± 0.3 kcal/mol
  F.[C-]#[N+]S   activation energy 59.4 ± 0.3 kcal/mol   reaction energy 5.6 ± 0.3 kcal/mol

N#COC(F)(F)F.S
  N=C(S)OC(F)(F)F   activation energy 45.1 ± 0.6 kcal/mol   reaction energy -25.6 ± 0.6 kcal/mol
  N#CS.OC(F)(F)F   activation energy 48.4 ± 0.6 kcal/mol   reaction energy -21.4 ± 0.6 kcal/mol

COC(=O)C#N.S
  COC(O)(S)C#N   activation energy 41.6 ± 0.5 kcal/mol   reaction energy 4.2 ± 0.5 kcal/mol
  CO.N#CC(=O)S   activation energy 46.9 ± 0.5 kcal/mol   reaction energy 11.4 ± 0.5 kcal/mol
  COC1(O)N=C1S   activation energy 49.4 ± 0.6 kcal/mol   reaction energy 30.1 ± 0.5 kcal/mol
  COC(=O)C(=N)S   activation energy 51.2 ± 0.5 kcal/mol   reaction energy -13.8 ± 0.5 kcal/mol
  COC(=O)/C=N/S   activation energy 61.4 ± 2.1 kcal/mol   reaction energy -0.1 ± 0.5 kcal/mol
  COC(O)=C=NS   activation energy 61.9 ± 0.5 kcal/mol   reaction energy 43.5 ± 0.5 kcal/mol

BO.CC(=O)CC#N
  CC(CC#N)OBO   activation energy 14.8 ± 0.6 kcal/mol   reaction energy -52.7 ± 0.6 kcal/mol
  CC(=O)C/C=N/BO   activation energy 20.0 ± 0.6 kcal/mol   reaction energy -29.9 ± 0.6 kcal/mol
  BOC(C)(O)CC#N   activation energy 37.0 ± 0.6 kcal/mol   reaction energy -8.7 ± 0.6 kcal/mol
  CC(=O)C(BO)C#N.[H][H]   activation energy 41.0 ± 0.6 kcal/mol   reaction energy -0.6 ± 0.6 kcal/mol
  N#CCC(=O)CBO.[H][H]   activation energy 43.0 ± 0.6 kcal/mol   reaction energy 1.1 ± 0.6 kcal/mol

BO.C#N
  B/N=C\O   activation energy 31.9 ± 0.3 kcal/mol   reaction energy 1.0 ± 0.3 kcal/mol
  N#CBO.[H][H]   activation energy 38.8 ± 0.3 kcal/mol   reaction energy -7.4 ± 0.3 kcal/mol
  BOC=N   activation energy 56.0 ± 0.3 kcal/mol   reaction energy -5.4 ± 0.3 kcal/mol